Loss of hydrogen fluoride, calculated barrier and reaction energy (gas phase, no zero-point energy; products apart; closed-shell steps only; ±0.6 kcal/mol)

barrier, reaction energy in kcal/mol
- CSC(C)(O)N(O)F → CSN(O)C(C)=O.F: 18.5, -34.2
- B[C@@]12O[C@@H]1OC[C@](O)(F)N2C → B[C@@]12O[C@@H]1OCC(=O)N2C.F: 22.3, -5.8
- CC=C=C=C(N)F → CC=C=C=C=N.F: 52.8, 15.5
- CS/C(C)=C(\Br)C(C)F → C=C(SC)/C(Br)=C/C.F: 56.1, 11.0
- CS/C(C)=C(\Br)C(C)F → C=C/C(Br)=C(\C)SC.F: 58.9, 13.1
- OC(S)C(F)F → F.O[C@@H]1S[C@H]1F: 59.3, 18.2
- CCCC(C)(F)CCF → CC/C=C(/C)CCF.F: 60.0, 16.1
- C=CC(F)CP[SiH2]C → C=C/C=C/P[SiH2]C.F: 60.2, 8.2
- CCCC(C)(F)CCF → CCC/C(C)=C/CF.F: 61.4, 17.5
- C#CCC(C)(O)CCF → C#CCC(C)(O)C=C.F: 63.7, 13.5
- CS/C(C)=C(\Br)C(C)F → C=C(SC)/C(Br)=C\C.F: 65.9, 11.9
- C#CCC(=N)OCCF → C#CCC(=N)OC=C.F: 67.5, 12.3
- COC(=N)CC(F)F → COC(=N)/C=C/F.F: 67.5, 19.9
- O=C(O)CC[NH2+][B-](F)(F)F → F.O=C(O)CC1[NH2+][B-]1(F)F: 92.8, 65.7
- COC(=N)CF → F.N=C1CCO1: 97.8, 11.0